Lowest calculated barriers found (gas phase, no zero-point energy; relative to separate molecules; machine-learned potential, ±0.7 kcal/mol)

Start: CC(=O)/C=C/S(C)=O.NO

| product | reaction energy (kcal/mol) | barrier (kcal/mol) | kind |
|---|---|---|---|
| C/C(O)=C/C(NO)S(C)=O | -14 | 14 | addition |
| CC(=O)CC(ON)S(C)=O | -17 | 49 | addition |